Lowest calculated barriers found (gas phase, electronic energies; products apart; closed-shell steps only; machine-learned potential)

From CS/C(=C/CO)C1CC1

| product | barrier (kJ/mol) | reaction energy (kJ/mol) | kind |
|---|---|---|---|
| CSC1=CCCC1CO | 242 ± 9 | -123 ± 3 | [1,3] shift of a group |
| CC/C=C(/C=C/O)SC | 255 ± 3 | -64 ± 3 |  |
| C=CC(SC)=C1CC1.O | 262 ± 3 | 70 ± 3 | loss of water |
| C=C/C=C(\CCO)SC | 277 ± 9 | -57 ± 3 |  |
| CS[C@@H](C1CC1)[C@@H]1CO1 | 306 ± 3 | 41 ± 3 |  |
| C=C=C(SC)C1CC1.O | 336 ± 3 | 81 ± 3 | loss of water |

From [SiH3]/C=C/C1CC1

| product | barrier (kJ/mol) | reaction energy (kJ/mol) | kind |
|---|---|---|---|
| C=C/C=C\C[SiH3] | 252 ± 9 | -39 ± 2 |  |
| C=CC/C=C/[SiH3] | 253 ± 9 | -22 ± 2 |  |
| CCC=C=C[SiH3] | 261 ± 9 | 5 ± 2 |  |

From O=C(O)/C(=C\O)C1CC1

| product | barrier (kJ/mol) | reaction energy (kJ/mol) | kind |
|---|---|---|---|
| O.O=C=C(C=O)C1CC1 | 138 ± 2 | 139 ± 2 | loss of water |
| C=CC/C(=C/O)C(=O)O | 268 ± 9 | -21 ± 2 |  |

From OB(O)/C=C(\Cl)C1CC1

| product | barrier (kJ/mol) | reaction energy (kJ/mol) | kind |
|---|---|---|---|
| Cl.OB(O)C=C=C1CC1 | 242 ± 3 | 161 ± 3 | loss of hydrogen chloride |
| C=C(Cl)C1CC1.O=BO | 283 ± 3 | 130 ± 3 |  |
| C=CC/C(Cl)=C/B(O)O | 286 ± 9 | -21 ± 3 |  |
| C=C(C)/C(Cl)=C/B(O)O | 305 ± 9 | -41 ± 3 |  |
| OB1O[C@@H]1[C@H](Cl)C1CC1 | 336 ± 3 | 155 ± 3 |  |

From C=C(C)/C=C(\OC)C1CC1

| product | barrier (kJ/mol) | reaction energy (kJ/mol) | kind |
|---|---|---|---|
| C=C/C=C(\CC(=C)C)OC | 223 ± 9 | -43 ± 2 |  |
| CC/C(C)=C\C(=O)C1CC1 | 229 ± 2 | -113 ± 2 | [1,5] shift of a group |
| C=CC/C(=C/C(=C)C)OC | 264 ± 9 | -21 ± 2 |  |
| C=C(C)C(C)C(=O)C1CC1 | 291 ± 2 | -106 ± 2 | [1,3] shift of a group |
| C=C(C)/C=C(\OC)C(=C)C | 316 ± 9 | -43 ± 2 |  |

From N#CC/C(=C\c1cccs1)C1CC1

| product | barrier (kJ/mol) | reaction energy (kJ/mol) | kind |
|---|---|---|---|
| C=C/C=C(/CC#N)Cc1cccs1 | 232 ± 9 | -32 ± 4 |  |

From O=[N+]([O-])/C=C(\OC(F)(F)F)C1CC1

| product | barrier (kJ/mol) | reaction energy (kJ/mol) | kind |
|---|---|---|---|
| [O-][N+](O)=C=C(OC(F)(F)F)C1CC1 | 248 ± 4 | 139 ± 4 | [1,3] hydrogen shift |
| O=C(/C=[N+](/[O-])OC(F)(F)F)C1CC1 | 298 ± 4 | 12 ± 4 | [1,5] shift of a group |
| [O-][N+]1=C[C@@]2(OC(F)(F)F)C[C@H]2CO1 | 438 ± 9 | 4 ± 4 |  |

From C(=C\C1CO1)/C1CC1

| product | barrier (kJ/mol) | reaction energy (kJ/mol) | kind |
|---|---|---|---|
| O=CC/C=C/C1CC1 | 204 ± 8 | -87 ± 1 |  |
| O=C/C=C\CC1CC1 | 215 ± 1 | -90 ± 1 |  |
| C=CC/C=C/C1CO1 | 257 ± 9 | -20 ± 1 |  |
| C=C/C=C\CC1CO1 | 269 ± 8 | -31 ± 1 |  |
| CC(=O)/C=C/C1CC1 | 270 ± 9 | -125 ± 1 |  |
| C=C(C)/C=C/C1CO1 | 301 ± 9 | -51 ± 1 |  |
| OCC=C=CC1CC1 | 308 ± 1 | 6 ± 1 |  |
| OC/C=C/C=C1CC1 | 329 ± 1 | -14 ± 1 |  |
| C1=C/CCOC/C=C/1 | 372 ± 1 | 158 ± 1 |  |
| CC/C=C/C=C1\CO1 | 378 ± 1 | -10 ± 1 |  |
| CC/C=C/C=C1/CO1 | 384 ± 1 | -11 ± 1 |  |